Calculated reactions, lowest barriers found (gas phase, electronic energies; products apart; from a machine-learned potential)

Reactant: COCC1=CCCC1
Product: C=C1CCCC1.C=O
Barrier: 49.3 ± 0.4 kcal/mol
Reaction energy: 11.2 ± 0.3 kcal/mol

Reactant: COCC1=CCCC1
Product: C=C1C=CCC1.CO
Barrier: 87.2 ± 0.3 kcal/mol
Reaction energy: 12.3 ± 0.3 kcal/mol

---

Reactant: COC(=O)C1=CCCC1CO
Product: C=O.COC(=O)C1=CCCC1
Barrier: 51.5 ± 0.5 kcal/mol
Reaction energy: 21.6 ± 0.4 kcal/mol

Reactant: COC(=O)C1=CCCC1CO
Product: CO.O=C1OCC2CCC=C12
Barrier: 57.6 ± 0.5 kcal/mol
Reaction energy: 18.9 ± 0.4 kcal/mol

Reactant: COC(=O)C1=CCCC1CO
Product: C=C1CCC=C1C(=O)OC.O
Barrier: 67.4 ± 0.5 kcal/mol
Reaction energy: 10.0 ± 0.4 kcal/mol

Reactant: COC(=O)C1=CCCC1CO
Product: C=O.O=C=C1CCCC1CO
Barrier: 72.9 ± 0.4 kcal/mol
Reaction energy: 41.1 ± 0.4 kcal/mol

Reactant: COC(=O)C1=CCCC1CO
Product: CO/C(O)=C1/[C@H]2CC[C@@H]1OC2
Barrier: 74.2 ± 0.5 kcal/mol
Reaction energy: 32.5 ± 0.5 kcal/mol

Reactant: COC(=O)C1=CCCC1CO
Product: COC(=O)[C@]12CCC[C@H]1CO2
Barrier: 75.7 ± 0.4 kcal/mol
Reaction energy: 10.6 ± 0.4 kcal/mol

---

Reactant: NC(=O)C1=CCCC1C(F)F
Product: N=C(O)C1=CCCC1C(F)F
Barrier: 46.5 ± 0.8 kcal/mol
Reaction energy: 12.6 ± 0.8 kcal/mol

Reactant: NC(=O)C1=CCCC1C(F)F
Product: O=C1N[C@]12CCC[C@H]2C(F)F
Barrier: 76.5 ± 0.8 kcal/mol
Reaction energy: 36.5 ± 0.8 kcal/mol

Reactant: NC(=O)C1=CCCC1C(F)F
Product: FC(F)C1C=CCC1.N=C=O
Barrier: 79.3 ± 0.8 kcal/mol
Reaction energy: 19.8 ± 0.8 kcal/mol

Reactant: NC(=O)C1=CCCC1C(F)F
Product: FCF.NC(=O)C1=CCC=C1
Barrier: 85.3 ± 0.8 kcal/mol
Reaction energy: 26.2 ± 0.8 kcal/mol

Reactant: NC(=O)C1=CCCC1C(F)F
Product: N.O=C=C1C=CCC1C(F)F
Barrier: 94.2 ± 0.8 kcal/mol
Reaction energy: 40.4 ± 0.8 kcal/mol